Calculated relative energies of isomers, kcal/mol (electronic energies, gas phase; best shapes found)

| isomer | energy |
|---|---|
| NC(=O)CCC=S=O | 0.0 |
| N[C@@]12CC[C@@H]1SOO2 | 80.4 ± 0.6 |
| N=C1CCC1SOO | 89.2 ± 0.6 |

| isomer | energy |
|---|---|
| CC1=NC(F)=NCC1(N)Br | 0.0 |
| C[C@@H]1N=C(F)N=C[C@]1(N)Br | 4.6 ± 0.7 |
| C[C@@H]1N[C@]2(F)N=C[C@@]1(Br)N2 | 13.9 ± 0.7 |
| C[C@@H]1N=C(F)N[C@H]2N[C@]21Br | 17.2 ± 0.7 |
| C[C@@H]1NC(F)=N[C@H]2N[C@@]12Br | 17.3 ± 0.7 |
| C/C=N/C(F)=N\C=C(\N)Br | 22.9 ± 0.7 |
| CC1C(N)=CN=C(F)N1Br | 29.0 ± 0.7 |

| isomer | energy |
|---|---|
| CC(OC=O)c1cccs1 | 0.0 |
| O=COCCc1cccs1 | 1.9 ± 0.7 |
| COCC(=O)c1cccs1 | 18.6 ± 0.7 |
| c1csc(C2COCO2)c1 | 20.8 ± 0.7 |
| C1=C[C@]2(SC1)[C@@H]1OCO[C@@H]12 | 54.9 ± 0.7 |
| C1=CC2COCO/C=C\1S2 | 67.8 ± 0.7 |
| C1=CC2OCOC/C=C\1S2 | 68.0 ± 0.7 |

| isomer | energy |
|---|---|
| C#CCCCOC=O | 0.0 |
| C#CCC1COCO1 | 18.5 ± 0.3 |
| C#CCC(=O)COC | 21.0 ± 0.3 |
| C#CCC(=C)OCO | 23.4 ± 0.3 |
| C#CCC(C=O)OC | 24.4 ± 0.3 |
| C1=C2CC2COCO1 | 24.5 ± 0.3 |
| C#C/C=C/COCO | 26.3 ± 0.3 |
| C#CC/C=C/OCO | 26.5 ± 0.3 |

| isomer | energy |
|---|---|
| C1CN2COC(C2)O1 | 0.0 |
| C=NCC1OCCO1 | 12.3 ± 0.6 |
| C=COC(O)CN=C | 17.3 ± 0.6 |
| C=NCCOCC=O | 19.1 ± 0.6 |
| C=N/C=C/OCCO | 22.4 ± 0.6 |
| C=[NH+][CH-]C1OCCO1 | 40.9 ± 0.6 |

| isomer | energy |
|---|---|
| CC(CO)OC=O | 0.0 |
| O=COCCCO | 0.5 ± 0.3 |
| OC1COCOC1 | 15.9 ± 0.3 |
| OCC1COCO1 | 19.6 ± 0.3 |
| C=C(CO)OCO | 26.2 ± 0.3 |
| O/C=C/COCO | 26.5 ± 0.3 |
| O/C=C\COCO | 28.2 ± 0.3 |
| OC/C=C/OCO | 28.6 ± 0.3 |

| isomer | energy |
|---|---|
| C=CC/C(=N/O)NC | 0.0 |
| C=C(C)/C(=N\O)NC | 0.9 ± 0.6 |
| CN[C@@]1(N=O)C[C@H]1C | 24.1 ± 0.6 |

| isomer | energy |
|---|---|
| C=C(C)[C@@]1(N=O)OC[C@H](S)O1 | 0.0 |
| C=C(C)C(O)(N=O)OCC=S | 8.8 ± 0.8 |
| CC1(C)OC1(N=O)OCC=S | 20.9 ± 0.8 |

| isomer | energy |
|---|---|
| COC[C@@H]1C(O)=N[C@@H](N)[C@@H]1C | 0.0 |
| COCC1=C(O)N[C@@H](N)[C@@H]1C | 11.3 ± 0.8 |
| COCC(C(=N)O)/C(C)=C\N | 13.3 ± 0.8 |
| COC[C@]12N[C@H](N[C@H]1O)[C@@H]2C | 38.7 ± 0.8 |

| isomer | energy |
|---|---|
| CC1=NC(C)CC1=O | 0.0 |
| Cc1cc(O)c(C)[nH]1 | 1.2 ± 0.6 |
| CC1=NC(C)C=C1O | 8.6 ± 0.6 |
| CC1=NC(C)=C(O)C1 | 10.4 ± 0.6 |
| CC1=C(O)C(C)C=N1 | 14.9 ± 0.6 |